Computed reactions and barriers (electronic energies, gas phase; relative to separate molecules; products apart, ions in contact; closed-shell steps only; machine-learned potential, ±1.9 kJ/mol)

reactant: CCC[CH:1]=[NH:2].[BH2:3][OH:4]
product: CCC[CH2:1][NH2:2].[BH:3]=[O:4]
bonds: broken B3-H5, O4-H6; formed C1-H5, N2-H6
barrier: 76 kJ/mol
reaction energy: -62 kJ/mol

reactant: B[OH:3].CC[CH2:2][CH:1]=N
product: B[O:3][CH:1]=N.CC[CH3:2]
bonds: broken C1-C2, O3-H4; formed C1-O3, C2-H4
barrier: 371 kJ/mol
reaction energy: 12 kJ/mol

reactant: C[C:1](CN)=[NH:2].[BH2:3][OH:4]
product: C[CH:1](CN)[NH2:2].[BH:3]=[O:4]
bonds: broken B3-H5, O4-H6; formed C1-H5, N2-H6
barrier: 76 kJ/mol
reaction energy: -53 kJ/mol

reactant: B[OH:3].C[C:1](CN)=[NH:2]
product: B[O:3][C:1](C)(CN)[NH2:2]
bonds: broken O3-H4; formed C1-O3, N2-H4
barrier: 113 kJ/mol
reaction energy: -56 kJ/mol

reactant: CC(=N)[CH2:1]N.O[BH2:2]
product: CC(=N)[CH:1](N)[BH:2]O.[H:3][H:4]
bonds: broken C1-H3, B2-H4; formed C1-B2, H3-H4
barrier: 175 kJ/mol
reaction energy: -7 kJ/mol

reactant: N=C(CN)[CH3:1].O[BH2:2]
product: N=C(CN)[CH2:1][BH:2]O.[H:3][H:4]
bonds: broken C1-H3, B2-H4; formed C1-B2, H3-H4
barrier: 192 kJ/mol
reaction energy: -3 kJ/mol

reactant: CC(=N)C[O:1][CH3:2].O[BH2:3]
product: CC(=N)C[O:1][BH:3]O.[CH4:2]
bonds: broken O1-C2, B3-H4; formed O1-B3, C2-H4
barrier: 231 kJ/mol
reaction energy: -221 kJ/mol

reactant: B[OH:3].COC[C:1](=N)[CH3:2]
product: B[O:3][C:1](=N)COC.[CH4:2]
bonds: broken C1-C2, O3-H4; formed C1-O3, C2-H4
barrier: 367 kJ/mol
reaction energy: 7 kJ/mol

reactant: B[OH:3].C[CH:1]=[NH:2]
product: B[O:3][CH:1](C)[NH2:2]
bonds: broken O3-H4; formed C1-O3, N2-H4
barrier: 131 kJ/mol
reaction energy: -65 kJ/mol

reactant: CC=[NH:1].[BH2:2][OH:3]
product: CC=[NH:1].[BH:2]=[O:3].[H:4][H:5]
bonds: broken N1-H4, B2-H5, O3-H6; formed N1-H6, H4-H5
barrier: 142 kJ/mol
reaction energy: 60 kJ/mol

reactant: N=C[CH3:1].O[BH2:2]
product: N=C[CH2:1][BH:2]O.[H:3][H:4]
bonds: broken C1-H3, B2-H4; formed C1-B2, H3-H4
barrier: 180 kJ/mol
reaction energy: -10 kJ/mol

reactant: C[CH:1]=N.[BH2:2][OH:3]
product: C[C:1](=N)[OH+:3][BH3-:2]
bonds: broken C1-H4; formed C1-O3, H4-B2
barrier: 252 kJ/mol
reaction energy: 100 kJ/mol

reactant: N=[CH:1][CH3:2].O[BH2:3]
product: N=[CH2:1].O[BH:3][CH3:2]
bonds: broken C1-C2, B3-H4; formed C1-H4, C2-B3
barrier: 261 kJ/mol
reaction energy: -27 kJ/mol

reactant: B[OH:3].N=[CH:1][CH3:2]
product: B[O:3][CH:1]=N.[CH4:2]
bonds: broken C1-C2, O3-H4; formed C1-O3, C2-H4
barrier: 360 kJ/mol
reaction energy: 4 kJ/mol

reactant: CC[CH:1]=N.O[BH2:2]
product: CC[C:1](=N)[BH:2]O.[H:3][H:4]
bonds: broken C1-H3, B2-H4; formed C1-B2, H3-H4
barrier: 163 kJ/mol
reaction energy: 12 kJ/mol

reactant: N=CC[CH3:1].O[BH2:2]
product: N=CC[CH2:1][BH:2]O.[H:3][H:4]
bonds: broken C1-H3, B2-H4; formed C1-B2, H3-H4
barrier: 194 kJ/mol
reaction energy: -1 kJ/mol

reactant: N=CC[CH3:1].[BH2:2][OH:3]
product: N=CC[CH2:1][BH2-:2][OH2+:3]
bonds: broken C1-H4; formed C1-B2, H4-O3
barrier: 225 kJ/mol
reaction energy: 58 kJ/mol

reactant: N=CCC1[CH2:1][O:2]1.O[BH2:3]
product: N=CCC([CH3:1])[O:2][BH:3]O
bonds: broken C1-O2, B3-H4; formed C1-H4, O2-B3
barrier: 163 kJ/mol
reaction energy: -341 kJ/mol

reactant: CC(=N)[CH:1]1C[CH2:2]1.O[BH2:3]
product: CC(=N)[CH:1](C[CH3:2])[BH:3]O
bonds: broken C1-C2, B3-H4; formed C1-B3, C2-H4
barrier: 210 kJ/mol
reaction energy: -158 kJ/mol

reactant: B[OH:3].C[C:1](C1CC1)=[NH:2]
product: B[O:3][NH:2][CH:1](C)C1CC1
bonds: broken O3-H4; formed C1-H4, N2-O3
barrier: 350 kJ/mol
reaction energy: 135 kJ/mol

reactant: BrC[CH:1]=[NH:2].N[OH:3]
product: N[O:3][CH:1](CBr)[NH2:2]
bonds: broken O3-H4; formed C1-O3, N2-H4
barrier: 162 kJ/mol
reaction energy: -79 kJ/mol

reactant: BrC[CH:1]=[NH:2].O[NH2:3]
product: O[NH:3][CH:1](CBr)[NH2:2]
bonds: broken N3-H4; formed C1-N3, N2-H4
barrier: 171 kJ/mol
reaction energy: -90 kJ/mol

reactant: N=C[CH2:1][Br:2].O[NH2:3]
product: N=C[CH2:1][NH2+:3]O.[Br-:2]
bonds: broken C1-Br2; formed C1-N3
barrier: 198 kJ/mol
reaction energy: -45 kJ/mol

reactant: N=C[CH2:1][Br:2].N[OH:3]
product: N=C[CH2:1][O:3]N.[BrH:2]
bonds: broken C1-Br2, O3-H4; formed C1-O3, Br2-H4
barrier: 204 kJ/mol
reaction energy: 24 kJ/mol